Easiest reactions found, calculated (electronic energies, gas phase)

C#CN1[C@@H]2C[C@@]21C
→ C#C/N=C(\C)C=C: Ea = 20.1 ± 0.5 kcal/mol, ΔE -48.0 ± 0.5 kcal/mol
→ C#C/N=C/C(=C)C: Ea = 20.9 ± 0.5 kcal/mol, ΔE -46.9 ± 0.5 kcal/mol
→ C=C=NC1CC1=C: Ea = 31.1 ± 0.5 kcal/mol, ΔE -31.1 ± 0.5 kcal/mol
→ C=C=NC1(C)C=C1: Ea = 43.9 ± 0.5 kcal/mol, ΔE -21.4 ± 0.5 kcal/mol

---

CB1OC2=CC1N2
→ CB1C=CC(=N)O1: Ea = 2.9 ± 2.1 kcal/mol, ΔE -122.3 ± 2.1 kcal/mol
→ CB1NC=C[C]O1: Ea = 5.0 ± 2.1 kcal/mol, ΔE -93.4 ± 2.1 kcal/mol